Easiest computed reactions found for N#C[SiH3], by partner (gas phase, electronic energies; reactants and products apart; closed-shell steps only)

barrier and reaction energy in kcal/mol
vinyl alcohol → N=C([SiH3])CC=O   25.8 ± 0.4   -4.9 ± 0.4
methylamine → CNC(=N)[SiH3]   56.9 ± 0.3   -4.7 ± 0.3
formonitrile oxide → [SiH3]c1ncno1   12.5 ± 0.4   -45.0 ± 0.4
ethanol → CCO[SiH2]C#N.[H][H]   28.3 ± 0.4   -19.8 ± 0.4
1-methoxybutadiene → COC1C=CCC([SiH3])=N1   26.4 ± 0.6   -11.3 ± 0.6
borane → B/N=C\[SiH3]   4.4 ± 0.3   -31.0 ± 0.3
cyclopentadiene → N#C[SiH2]C1C=CCC1   24.6 ± 0.6   -27.6 ± 0.6
boron trifluoride → F[SiH3].[C-]#[N+]B(F)F   37.9 ± 0.5   8.1 ± 0.5
silane → [SiH3]/C=N/[SiH3]   58.8 ± 0.3   -7.5 ± 0.3
furan → N#C[SiH2]C1C=CCO1   33.4 ± 0.6   -7.2 ± 0.6
methyl vinyl ether → C=C.CO[SiH2]C#N   51.5 ± 0.6   -33.3 ± 0.5